Easiest reactions found, calculated (electronic energies, gas phase; relative to separate molecules; from a machine-learned potential, ±0.4 kcal/mol)

From C=COC.O=C(O)CCO
- COC(C)OC(=O)CCO: Ea = 27.8 kcal/mol, energy change -19.4 kcal/mol  (addition)
- COCCOC(=O)CCO: Ea = 52.4 kcal/mol, energy change -10.2 kcal/mol  (addition)
- COC(CO)C(=O)CCO: Ea = 71.5 kcal/mol, energy change +1.2 kcal/mol